Partners for C=CC(=O)CC#N: lowest computed barriers found (gas phase, electronic energies; relative to separate molecules; ±0.6 kcal/mol)

| partner | products | barrier (kcal/mol) | reaction energy (kcal/mol) |
|---|---|---|---|
| pyrrole | N#CCC(=O)[C@@H]1C[C@@H]2C=C[C@H]1N2 | 14.7 | -5.2 |
| methanol | COC/C=C(\O)CC#N | 21.4 | -9.9 |
| methylborane | C=CC(=O)CC=NBC | 5.5 | -39.4 |
| hydrogen cyanide | N#CCC1=CCN=CO1 | 26.9 | -16.3 |
| nitrone | CN1CC(C(=O)CC#N)CO1 | 4.7 | -29.9 |
| silane | C/C=C(/CC#N)O[SiH3] | 25.0 | -43.5 |